Addition: 15 computed examples (electronic energies, gas phase; relative to separate molecules; closed-shell steps only; machine-learned potential)

reaction energy in eV
- C1=CCC=C1.FC(F)C1CO1 → FC(F)([C@H]1C=CCC1)[C@@H]1CO1: -1.07 ± 0.03
- [SiH4].c1csc(C2CO2)c1 → [SiH3][C@H]1C=C[C@H]([C@H]2CO2)S1: -0.40 ± 0.03
- C=C/C=C/OC.c1coc(C2CO2)c1 → C=C/C=C/OC[C@]1([C@H]2CO2)C=CCO1: -0.26 ± 0.02
- C=NC#CNC.CCC1(S)NN1 → C=NC([C]NC)SC1(CC)NN1: -0.42 ± 0.04
- C=COC.CC(=O)NC1CO1 → CO[C@H](C)O/C(C)=N\[C@H]1CO1: -0.11 ± 0.03
- FC(F)C1CO1.O=CO → OC(O)C1(C(F)F)CO1: -0.21 ± 0.03
- OC1(F)CS1.S=C1CC12CO2 → F[C@]1(O[C@@]2(S)C[C@]23CO3)CS1: -0.88 ± 0.03
- C1=CCC=C1.N#CCC1CO1 → N#C[C@H]([C@@H]1C=CCC1)[C@@H]1CO1: -0.87 ± 0.03
- C=CO.CC1CO1 → CC1(CCO)CO1: -1.01 ± 0.01
- C=CN(C)C.NCC1CO1 → CN(C)CCNCC1CO1: -0.43 ± 0.03
- Cl.c1ccc(CC2CO2)cc1 → Cl[C@@H]1C=C[C@@H](C[C@H]2CO2)C=C1: 0.78 ± 0.03
- C=C(F)C=O.CP(C)CC=N → CP(C)C/C=N\C(C)(F)C=O: -0.97 ± 0.03
- C=CCC1CO1.c1ccoc1 → C1=C[C@H](C/C=C\[C@H]2CO2)CO1: -0.28 ± 0.02
- C#CC=S.CC(Br)CON → CC(Br)CO[NH2+]C=C=C[S-]: 0.41 ± 0.03
- C#N.C=C(C)C1CO1 → C=NC/C(C)=C1/CO1: 0.28 ± 0.03